Computed reactions and their energies (gas phase, no zero-point energy; reactants and products apart; closed-shell steps only; from a machine-learned potential)

CC[CH:4](C)[CH2:3][C:2](N)=C=[CH:1]C → CC[C:4](C)=[CH2:3].C[CH2:1]C#[C:2]N (fragmentation): broken C2–C3, C4–H5; formed C1–H5; ΔE 26.7 ± 0.7 kcal/mol

---

O=COC(C(O)=[CH2:1])=[C:2]=O → O=COC1=C(O)[CH2:1][C:2]1=O (ring closure (ring of 4)): formed C1–C2; ΔE -7.7 ± 0.4 kcal/mol

O=C=[C:2](C(O)=[CH2:1])[O:3]C=[O:4] → O=C=[C:2]=C(O)[CH2:1][O:4]C=[O:3] ([3,3] sigmatropic shift): broken C2–O3; formed C1–O4; ΔE -1.1 ± 0.4 kcal/mol

C=C(C(=C=O)[O:2][CH:3]=O)[OH:1] → C=C(C(=C=O)[OH:2])[O:1][CH:3]=O (rearrangement): broken O1–H4, O2–C3; formed O1–C3, O2–H4; ΔE 5.4 ± 0.4 kcal/mol

C=C(C(OC=O)=[C:2]=[O:3])[OH:1] → C=C1C(OC=O)=[C:2]([OH:3])[O:1]1 (rearrangement): broken O1–H4; formed O1–C2, O3–H4; ΔE 20.6 ± 0.4 kcal/mol

O=C=C(O[CH:3]=[O:4])C(=[CH2:1])[OH:2] → O=C=C1O[CH2:3][O:4][CH2:1]C1=[O:2] (rearrangement): broken O2–H5; formed C1–O4, C3–H5; ΔE 5.6 ± 0.4 kcal/mol

---

O[C@@H]1CCN[NH:1][C@H:2]1[OH:3] → OC(CCN[NH2:1])[CH:2]=[O:3] (rearrangement): broken N1–C2, O3–H4; formed N1–H4; ΔE 11.7 ± 0.6 kcal/mol

O[C@H]1CCN[NH:1][C@@H:2]1[OH:3] → OC1CCN[N:1]=[CH:2]1.[OH2:3] (loss of water): broken N1–H4, C2–O3; formed O3–H4; ΔE 7.0 ± 0.6 kcal/mol

O[C@@H]1NNC[CH2:3][C@H:2]1[OH:1] → OC1NNC[CH:3]=[CH:2]1.[OH2:1] (loss of water): broken O1–C2, C3–H4; formed O1–H4; ΔE 16.1 ± 0.6 kcal/mol

O[C@H]1[C@H:1](O)CCN[NH:2]1 → OC1[C-:1](O)CCN[NH2+:2]1 (hydrogen shift): broken C1–H3; formed N2–H3; ΔE 68.5 ± 0.6 kcal/mol

O[C@@H]1NNC[CH2:3][C@H:2]1[OH:1] → OC(NNC[CH3:3])[CH:2]=[O:1] (rearrangement): broken O1–H4, C2–C3; formed C3–H4; ΔE 13.2 ± 0.6 kcal/mol

---

C=C1[CH2:1][P:2]23=[C:4]1[CH:3]2O3.FC1([OH:5])NCO1 → C=C1[CH2:1][C@@:4]12[P:2]([O:5][C@]1(F)NCO1)O[CH2:3]2 (two become one): broken C1–P2, P2–C3, O5–H6; formed C1–C4, P2–O5, C3–H6; ΔE -42.9 ± 0.9 kcal/mol

C1P23=C(C2O3)[C:2]1=[CH2:1].FC1([OH:3])NCO1 → FC1([O:3][CH2:1][CH:2]2CP34=C2C3O4)NCO1 (addition): broken O3–H4; formed C1–O3, C2–H4; ΔE -9.9 ± 0.9 kcal/mol

---

C1=CN[CH2:2]/C(=C\N=[S:1])C1 → C1=CN[CH:2]=C(/C=N\[SH:1])C1 ([1,5] hydrogen shift): broken C2–H3; formed S1–H3; ΔE -19.4 ± 2.1 kcal/mol

C(/N=[S:1])=[C:2]1/CN[CH:4]=[CH:3]C1 → C1=N[S:1][C@@H:4]2NC[C@:2]13C[C@H:3]32 (rearrangement): formed S1–C4, C2–C3; ΔE 3.1 ± 2.1 kcal/mol

C1=C[NH:3]C/[C:2](=C\N=[S:1])C1 → C1=C[N:3]2C[C:2]2(/C=N\[SH:1])C1 (rearrangement): broken N3–H4; formed S1–H4, C2–N3; ΔE 4.5 ± 2.1 kcal/mol

C1=CN[CH2:3]/[C:2](=C\N=[S:1])C1 → C1=CN[C@H:3]2[S:1]N=C[C@@H:2]2C1 (rearrangement): broken C3–H4; formed S1–C3, C2–H4; ΔE -27.7 ± 2.1 kcal/mol

S=N/C=C1\C[NH:2]C=C[CH2:1]1 → [S-]/N=C\C1=[CH:1]C=C[NH2+:2]C1 (hydrogen shift): broken C1–H3; formed N2–H3; ΔE 25.9 ± 2.1 kcal/mol

C1=C[CH2:2]/C(=C/N=[S:1])CN1 → C1=C[CH:2]=C(/C=N/[SH:1])CN1 ([1,5] hydrogen shift): broken C2–H3; formed S1–H3; ΔE -21.4 ± 2.1 kcal/mol

---

C1N[CH2:4]C(=[CH2:3])P1.OC1=NC[C:1]1=[S:2] → OC1=NC[CH:1]1[S:2][CH2:3]C1=[CH:4]NCP1 (addition): broken C4–H5; formed C1–H5, S2–C3; ΔE -31.2 ± 0.8 kcal/mol

---

C/C=[N:4]\Cl.[O-][C:3]12[N+]#[S:2]1=[C:1]2Br → C/C=[N+:4](\Cl)[C:1]1(Br)[S:2]N=[C:3]1[O-] (two become one): broken S2–C3; formed C1–N4; ΔE -11.3 ± 2.1 kcal/mol

---

C/C(C(=O)[CH:3]=[O:4])=[N:2]\[CH2:1]C → CC1=C([O-])[CH:3]([OH:4])/[N+:2]1=[CH:1]\C (rearrangement): broken C1–H5; formed N2–C3, O4–H5; ΔE 14.9 ± 0.6 kcal/mol

CC/N=C(\C)[C:1](=[O:2])[CH:3]=O → CC/N=C(\C)[C:1][OH:2].[O+]#[C-:3] (loss of carbon monoxide): broken C1–C3, C3–H4; formed O2–H4; ΔE 46.2 ± 0.6 kcal/mol

CC/[N:1]=C(/C(=O)[CH:3]=[O:4])[CH3:2] → CC[N:1]1C(=[CH2:2])C(=O)[CH:3]1[OH:4] (rearrangement): broken C2–H5; formed N1–C3, O4–H5; ΔE 8.2 ± 0.6 kcal/mol

CC/N=[C:1](\[CH3:2])[C:3](=O)C=[O:4] → CCN=[C:1]=[CH2:2].O=[C:3]=C[OH:4] (fragmentation): broken C1–C3, C2–H5; formed O4–H5; ΔE 53.4 ± 0.6 kcal/mol

O=CC(=O)/C(=N/[CH2:2][CH3:1])[CH3:3] → O=CC(=O)C(N=[CH2:2])=[CH2:3].[CH4:1] (loss of methane): broken C1–C2, C3–H4; formed C1–H4; ΔE 23.3 ± 0.6 kcal/mol

---

CC1(CNN)C[S:1][C:2](=[NH:3])C1 → CC(CNN)(C[SH:1])C[C:2]#[N:3] (rearrangement): broken S1–C2, N3–H4; formed S1–H4; ΔE 4.5 ± 0.7 kcal/mol

CC1(CNN)C[C:3](=N)[S:2][CH2:1]1 → CC(CNN)(C[CH:3]=N)[CH:1]=[S:2] (rearrangement): broken C1–H4, S2–C3; formed C3–H4; ΔE 27.1 ± 0.7 kcal/mol

C[C:1]1([CH2:2][NH:3]N)CSC(=N)C1 → C[CH:1]1CSC(=N)C1.N[N:3]=[CH2:2] (fragmentation): broken C1–C2, N3–H4; formed C1–H4; ΔE 13.2 ± 0.7 kcal/mol

CC1(CNN)CS[C:1](=[NH:2])[CH2:3]1 → CC(CNN)(CS[C:1]#[N:2])[CH3:3] (rearrangement): broken C1–C3, N2–H4; formed C3–H4; ΔE 9.5 ± 0.7 kcal/mol

---

C[C@H:2]1C[Si@H:3]1S.ClCCC[SH:1] → C[CH2:2]C[SiH:3](S)[S:1]CCCCl (two become one): broken S1–H4, C2–Si3; formed S1–Si3, H4–C2; ΔE -58.9 ± 0.7 kcal/mol

C[C@H:2]1C[Si@H:3]1[SH:4].ClCCC[SH:1] → C[CH2:2]C[SiH:3]([SH+:1]CCCCl)[S-:4] (two become one): broken C2–Si3, S4–H5; formed S1–Si3, C2–H5; ΔE -33.1 ± 0.7 kcal/mol

C[C@H]1[CH2:2][Si@H:3]1S.ClCCC[SH:1] → CC([CH3:2])[SiH:3](S)[S:1]CCCCl (two become one): broken S1–H4, C2–Si3; formed S1–Si3, H4–C2; ΔE -57.6 ± 0.7 kcal/mol

C[C@H:2]1C[Si@H:3]1S.S[CH2:1]CCCl → C[CH2:2]C[Si@@H:3](S)[C@@H:1](S)CCCl (two become one): broken C1–H4, C2–Si3; formed C1–Si3, H4–C2; ΔE -41.9 ± 0.7 kcal/mol

---

BrCC(/C=C\[NH2:1])=[O:2] → BrC/C(=C/C=[NH:1])[OH:2] ([1,5] hydrogen shift): broken N1–H3; formed O2–H3; ΔE 6.7 ± 0.5 kcal/mol

---

NC/[CH:1]=N/[C:2](=O)[CH2:3][OH:4] → NC[CH2:1]N=[C:2]=O.[CH2:3]=[O:4] (loss of formaldehyde): broken C2–C3, O4–H5; formed C1–H5; ΔE 9.9 ± 0.6 kcal/mol

NC/[CH:1]=[N:2]/C(=O)C[OH:3] → NC[CH:1]1[NH:2]C(=O)C[O:3]1 (rearrangement): broken O3–H4; formed C1–O3, N2–H4; ΔE -14.5 ± 0.6 kcal/mol

N[CH2:1]/C=[N:2]/C(=O)CO → N/[CH:1]=C/[NH:2]C(=O)CO ([1,3] hydrogen shift): broken C1–H3; formed N2–H3; ΔE -8.0 ± 0.6 kcal/mol